Addition, calculated (gas phase, no zero-point energy; relative to separate molecules; closed-shell steps only; from a machine-learned potential)

barrier, reaction energy in kcal/mol
C/C=C1\CN1.C[C@]12O[C@H]1C2=S → C[C@H](S[C@H]1[C@@H]2O[C@@]21C)C1=CN1: 39.0 ± 0.8, 8.0 ± 0.8
C/C=C(\N)[SiH3].O=C(F)CF → C/C=C(\N)[SiH2]OC(F)CF: 34.1 ± 0.7, -37.5 ± 0.7
C/N=C(\O)NBr.FC1=CC1 → C=N[C@](O)(NBr)[C@H]1C[C@@H]1F: 31.6 ± 0.7, -48.3 ± 0.7
C=C/C(C)=C/N.O=C1N2CC12S → C=C/C(C)=C/N[C@]1(O)N2C[C@@]21S: 32.7 ± 0.9, -6.7 ± 0.8
NC=C=C=O.S=CCC1=CN1 → NC=C=C([O-])C1[NH+]=C1CC=S: 19.6 ± 0.8, 2.4 ± 2.2
C=C/C(S)=C/S.NN1COC1S → C=C[C@](S)(CS)S[C@H]1OCN1N: 40.4 ± 2.2, -12.4 ± 0.8
CNCSCS.O=CCC(=O)F → CNCS[C@H](S)[C@](O)(F)CC=O: 82.2 ± 0.9, -10.8 ± 0.8
C#CCC(=C)Cl.N/C(Cl)=C(/F)Cl → C=C(Cl)CC(=C)C(F)(Cl)C(=N)Cl: 26.9 ± 0.8, -46.5 ± 0.8
C=CC1(N)OS1.FC1=C(N2OO2)C=CO1 → C=C([C@H]1C=C(N2OO2)[C@H](F)O1)[C@]1(N)OS1: 53.0 ± 1.1, -16.5 ± 1.1
C1=NOCC1.NO[C@H]1C[C@@H]1F → F[C@H]1C[C@@H]1ON[C@@H]1CCON1: 51.0 ± 0.8, -7.5 ± 0.8
CC(C)(F)C#N.NC(O)CO → CC(C)(F)C(=N)OCC(N)O: 52.8 ± 0.8, -13.8 ± 0.8
B1C=COC1.C/N=C(/C)CS → CC(CS)N(C)B1C=COC1: 15.6 ± 0.8, -49.8 ± 0.8
C=C(NC)NN.F/C=C1/OC1Br → CN/C(C[C@]1(CF)O[C@H]1Br)=N/N: 30.2 ± 0.8, -54.9 ± 0.8
CONC1=CC1.OC1(Cl)CC1 → CON[C@H]1C[C@@H]1OC1(Cl)CC1: 49.0 ± 0.8, -39.9 ± 0.8
Cc1c[nH]c(=O)nn1.NC(S)C=S → Cc1cnc(OSCC(N)S)nn1: 30.1 ± 0.9, -8.3 ± 0.9